Isomers by computed energy, kJ/mol (electronic energies, gas phase; best shapes found; ±3 kJ/mol)

Sc1ccc(-c2ccco2)o1 < O=C(/C=C\C=S)c1ccco1 < Sc1ccc(C2=CC[C]O2)o1
0, 49, 232

---

S=C=C=CC=S < S=C=C=C1CS1 < S=CC#CC=S < S=C=C=C=CS < S=C=CC1=CS1
0, 18, 23, 32, 82

---

CCOC(=O)COS(=O)(=O)O < CCOC(=O)C[OH+]S(=O)(=O)[O-] < CCO/C(O)=C\OS(=O)(=O)O
0, 66, 139

---

OCCc1ccc(Br)o1 < O=C(C=C=CBr)CCO < BrC12CC=C(CCO1)O2
0, 101, 135